Calculated reactions (electronic energies, gas phase; relative to the pair in contact)

**CC(Cl)c1cccs1.[BH4-]**

| product | barrier (kcal/mol) | kind |
|---|---|---|
| B.CCc1cccs1.[Cl-] | 24.5 ± 0.6 | loss of chloride |
| [BH3-][C@H]1C=C[C@H]([C@@H](C)Cl)S1 | 51.6 ± 0.7 | addition |
| BS/C(=C\C=[CH-])C(C)Cl.[H][H] | 90.2 ± 0.7 |  |

---

**CC(Cl)C1CC1.O=P([O-])(O)O**

| product | barrier (kcal/mol) | kind |
|---|---|---|
| CC(OP(=O)(O)O)C1CC1.[Cl-] | 25.0 ± 0.8 | substitution at carbon |
| CC=C1CC1.O=P(O)(O)O.[Cl-] | 34.4 ± 0.8 | loss of chloride |
| C[C@H]1C[C@@H]1COP(=O)(O)O.[Cl-] | 82.0 ± 2.2 |  |

---

**CCCCl.[OH-]**

| product | barrier (kcal/mol) | kind |
|---|---|---|
| CCCO.[Cl-] | 5.7 ± 0.3 | substitution at carbon |
| CC[CH-]Cl.O | 7.8 ± 0.3 | hydrogen transfer between molecules |

---

**CC(Cl)c1ccncc1.[OH-]**

| product | barrier (kcal/mol) | kind |
|---|---|---|
| CC(Cl)=C1C=C[N-]C=C1.O | 4.9 ± 0.7 | hydrogen transfer between molecules |
| CC(Cl)C1=C=C[N-]C=C1.O | 7.5 ± 0.7 | hydrogen transfer between molecules |
| C=Cc1ccncc1.O.[Cl-] | 9.4 ± 0.7 | loss of chloride |
| CC(O)c1ccncc1.[Cl-] | 11.4 ± 0.7 | substitution at carbon |
| CC(Cl)c1c[c-]ncc1.O | 18.9 ± 0.7 | hydrogen transfer between molecules |